Calculated reactions and barriers (electronic energies, gas phase; products apart; closed-shell steps only)

reactant: COC(OC)(OC)[CH2:1][CH2:2][Cl:3]
product: COC(OC)(OC)[CH:1]=[CH2:2].[ClH:3]
bonds: broken C1–H4, C2–Cl3; formed Cl3–H4
barrier: 259 ± 3 kJ/mol
reaction energy: 91 ± 3 kJ/mol

reactant: CO[C:1](OC)([O:2]C)[CH2:3]CCl
product: CO[C:1](OC)=[CH:3]CCl.C[OH:2]
bonds: broken C1–O2, C3–H4; formed O2–H4
barrier: 263 ± 3 kJ/mol
reaction energy: 112 ± 3 kJ/mol

reactant: CO[C:1](CCCl)([O:2]C)[O:3][CH3:4]
product: CO[C:1](CCCl)=[O:3].C[O:2][CH3:4]
bonds: broken C1–O2, O3–C4; formed O2–C4
barrier: 293 ± 3 kJ/mol
reaction energy: -14 ± 3 kJ/mol

reactant: COC(C[CH2:2][Cl:3])(OC)O[CH3:1]
product: COC1(OC)C[CH2:2][CH2:1]O1.[ClH:3]
bonds: broken C1–H4, C2–Cl3; formed C1–C2, Cl3–H4
barrier: 333 ± 3 kJ/mol
reaction energy: -8 ± 3 kJ/mol

reactant: CO[C:1](OC)([CH2:2]CCl)[O:3][CH3:4]
product: CO[C:1](OC)=[O:3].ClC[CH2:2][CH3:4]
bonds: broken C1–C2, O3–C4; formed C2–C4
barrier: 474 ± 9 kJ/mol
reaction energy: -81 ± 3 kJ/mol

reactant: CO[C:1](CCCl)([O:2][CH3:3])[O:4]C
product: CO[C:1]CCCl.C[OH:4].[O:2]=[CH2:3]
bonds: broken C1–O2, C1–O4, C3–H5; formed O4–H5
barrier: 514 ± 3 kJ/mol
reaction energy: 374 ± 3 kJ/mol

reactant: COC(=O)C(C[NH:1][C:2](=O)[CH3:3])(OC)OC
product: COC(=O)C(C[N:1]=[C:2]=O)(OC)OC.[CH4:3]
bonds: broken N1–H4, C2–C3; formed C3–H4
barrier: 385 ± 4 kJ/mol
reaction energy: 79 ± 4 kJ/mol

reactant: N[C@H:2](C#[N:1])[C@@H:3](CCl)[OH:4]
product: ClC[CH:3]=[O:4].N[CH:2]=C=[NH:1]
bonds: broken C2–C3, O4–H5; formed N1–H5
barrier: 235 ± 2 kJ/mol
reaction energy: 202 ± 2 kJ/mol

reactant: N#C[C@@H](N)[C@H:1](O)[CH2:2][Cl:3]
product: N#CC(N)[C:1](O)=[CH2:2].[ClH:3]
bonds: broken C1–H4, C2–Cl3; formed Cl3–H4
barrier: 283 ± 2 kJ/mol
reaction energy: 60 ± 2 kJ/mol

reactant: N#C[C@@H:1](N)[C@@H:2](CCl)[OH:3]
product: N#C/[C:1](N)=[CH:2]\CCl.[OH2:3]
bonds: broken C1–H4, C2–O3; formed O3–H4
barrier: 297 ± 2 kJ/mol
reaction energy: 42 ± 2 kJ/mol

reactant: N[C@@H]([C@@H](CCl)[OH:3])[C:2]#[N:1]
product: N[C@H]1[C@@H](CCl)[O:3][C:2]1=[NH:1]
bonds: broken O3–H4; formed N1–H4, C2–O3
barrier: 343 ± 2 kJ/mol
reaction energy: 52 ± 2 kJ/mol

reactant: N#C[C@@H:1](N)[C@@H:2](CCl)[OH:3]
product: ClC[CH:2]=[O:3].N#C[CH2:1]N
bonds: broken C1–C2, O3–H4; formed C1–H4
barrier: 372 ± 2 kJ/mol
reaction energy: 82 ± 2 kJ/mol